Computed reactions, easiest found (electronic energies, gas phase; from a machine-learned potential)

reaction, barrier, reaction energy (kJ/mol)
C=C(C)[C@]1(CCl)O[C@H]1O -> C=C(C)C(O)(C=O)CCl | 160 ± 3 | -65 ± 3
C=C(C)[C@]1(CCl)O[C@H]1O -> CC(C)=C(CCl)C(=O)O | 211 ± 3 | -170 ± 3
C=C(C)[C@]1(CCl)O[C@H]1O -> CC1=C(CCl)C(O)OC1 | 226 ± 9 | -99 ± 3
C=C(C)[C@]1(CCl)O[C@H]1O -> C=C(C)/C(=C/Cl)C(O)O | 250 ± 3 | -49 ± 3
C=C(C)[C@]1(CCl)O[C@H]1O -> CC1=C(CCl)OC(O)C1 | 258 ± 9 | -110 ± 3